[R]CN=C with methanethiol (addition): calculated barriers for 7 substituents R (electronic energies, gas phase; relative to separate molecules; closed-shell steps only; lowest routes found; machine-learned potential)

R = amino: C=NCN.CS → CSN(C)CN

R,barrier / kJ/mol,reaction energy / kJ/mol
H,305 ± 2,-39 ± 2
dimethylamino,308 ± 2,-50 ± 2
oxiranyl,226 ± 9,-44 ± 2
amino,240 ± 9,-50 ± 2
cyclobutyl,310 ± 3,-43 ± 3
hydroxymethyl,234 ± 9,-43 ± 2
acetoxy,316 ± 3,-41 ± 3